[R]C1CS1 with acetate: calculated barriers against R (gas phase, no zero-point energy; relative to the pair in contact; lowest routes found; ±3 kJ/mol)

R = difluoromethyl: CC(=O)[O-].FC(F)C1CS1 → CC(=O)OCC([S-])C(F)F

barrier, kJ/mol
CC(=O)[O-].CP(C)C1CS1 → CC(=O)OCC([S-])P(C)C: 55
CC(=O)[O-].FC1CS1 → CC(=O)OCC(F)[S-]: 44
C1CS1.CC(=O)[O-] → CC(=O)OCC[S-]: 44
CC(=O)OC1CS1.CC(=O)[O-] → CC(=O)OCC([S-])OC(C)=O: 56
CC(=O)[O-].ClC1CS1 → CC(=O)OCC([S-])Cl: 45
CC(=O)[O-].FC(F)C1CS1 → CC(=O)OCC([S-])C(F)F: 40
CC(=O)[O-].c1coc(C2CS2)c1 → CC(=O)OCC([S-])c1ccco1: 59